Calculated reactions (electronic energies, gas phase; machine-learned potential, ±3 kJ/mol)

# CC/C(CNC)=C(/C)O
1. C=C(O)C(=C)CC.CN; Ea = 215 kJ/mol
2. C=C(CC)C(C)O.C=N; Ea = 232 kJ/mol
3. C=C(CC)C(C)=O.CN; Ea = 248 kJ/mol
4. CCC(CNC)C(C)=O; Ea = 263 kJ/mol
5. C=C=C(CC)CNC.O; Ea = 350 kJ/mol
6. C.CCC(=C=O)CNC; Ea = 372 kJ/mol